Isomers by computed energy, kcal/mol (electronic energies, gas phase; best shapes found; ±0.5 kcal/mol)

C=NC(=C)O[SiH2]O < C=NC(=O)C[SiH2]O < C=N/C(O)=C/[SiH2]O
0, 9, 20